Computed reactions and barriers (gas phase, no zero-point energy; relative to separate molecules; ±4 kJ/mol)

CO/C=C\[CH:4]=[CH2:3].CSCO[N+](=[O:1])[O-:2]>>CO/C=C\[CH:4]1[O:1]N(OCSC)[O:2][CH2:3]1
formed O1–C4, O2–C3
reaction energy -28 kJ/mol, activation energy 127 kJ/mol